Computed reactions, easiest found (electronic energies, gas phase; products apart; machine-learned potential, ±0.5 kcal/mol)

**CC(C)CC(O)=S**

| product | barrier (kcal/mol) | reaction energy (kcal/mol) |
|---|---|---|
| CC(C)CC(=O)S | 28.8 | -2.1 |
| CC(C)/C=C(\O)S | 62.3 | 17.1 |
| C=C(O)S.C=CC | 62.5 | 41.8 |
| CC(C)/C=C(/O)S | 67.6 | 16.4 |
| CC(C)C.O=C=S | 78.3 | -8.4 |
| CC(C)C=C=S.O | 82.2 | 31.3 |